Calculated relative energies of isomers, kJ/mol (gas phase, no zero-point energy; best shapes found; machine-learned potential)

CSC(=O)C(=O)OC#N  0
N#COC1(O)CSC1=O  27 ± 3
COC(=S)C(=O)OC#N  60 ± 3
C=[S+]/C([O-])=C(\O)OC#N  267 ± 9